Calculated reactions, lowest barriers found (gas phase, electronic energies; reactants and products apart; closed-shell steps only; machine-learned potential)

Start: C#CN(N=C=CC)C(C)C=N
1. C[C@@H](C#N)C=C=N[C@H](C)C=N; ΔE = -65.7 ± 0.8 kcal/mol; activation energy 11.3 ± 0.8 kcal/mol  ([3,3] sigmatropic shift)
2. CC=C=NN1[C][C@H]2N[C@H]2[C@H]1C; ΔE = 6.3 ± 0.8 kcal/mol; activation energy 41.1 ± 0.8 kcal/mol
3. C=C=NN=C=CC.C=CC=N; ΔE = 6.5 ± 0.8 kcal/mol; activation energy 51.7 ± 0.8 kcal/mol

---

Start: CN=C=CC(C)N(C)C
1. C=[N+](C)C(C)/C=C/[N-]C; ΔE = 36.2 ± 2.1 kcal/mol; activation energy 41.8 ± 0.6 kcal/mol  ([1,5] hydrogen shift)
2. C/N=C(C)/C=C/N(C)C; ΔE = -16.2 ± 0.6 kcal/mol; activation energy 67.5 ± 0.7 kcal/mol  ([1,3] shift of a group)

---

Start: C=C=CCNC(C)=O
1. C#CC.C=NC(C)=O; ΔE = 31.9 ± 0.6 kcal/mol; activation energy 56.8 ± 0.6 kcal/mol
2. C=CC1CN1C(C)=O; ΔE = 5.5 ± 0.6 kcal/mol; activation energy 62.3 ± 2.1 kcal/mol
3. C=C=C=C.CC(=N)O; ΔE = 37.9 ± 0.6 kcal/mol; activation energy 66.0 ± 0.6 kcal/mol
4. C=C1CCN=C(C)O1; ΔE = -13.4 ± 0.6 kcal/mol; activation energy 75.3 ± 0.6 kcal/mol
5. CC(=O)N1CC=C1C; ΔE = -1.9 ± 0.6 kcal/mol; activation energy 76.9 ± 0.6 kcal/mol
6. C.C=C=CCN=C=O; ΔE = 16.1 ± 0.6 kcal/mol; activation energy 86.5 ± 0.6 kcal/mol  (loss of methane)

---

Start: C/N=C/CF.N=CNCCCl
1. C=NC(CF)NCNCCCl; ΔE = 0.7 ± 0.8 kcal/mol; activation energy 42.1 ± 0.8 kcal/mol  (addition)
2. CNC(CF)/N=C/NCCCl; ΔE = -16.3 ± 0.8 kcal/mol; activation energy 43.5 ± 0.8 kcal/mol  (addition)
3. CNC(CF)N(C=N)CCCl; ΔE = -11.8 ± 0.8 kcal/mol; activation energy 48.2 ± 0.8 kcal/mol  (addition)
4. CN(/C=C/F)NCNCCCl; ΔE = 25.2 ± 0.8 kcal/mol; activation energy 68.7 ± 0.8 kcal/mol  (addition)

---

Start: CNS[C@H]1CCC[C@@H]1O
1. CNSC1=CCCC1.O; ΔE = 11.6 ± 0.6 kcal/mol; activation energy 66.7 ± 0.6 kcal/mol  (loss of water)
2. CNSCCCCC=O; ΔE = 8.4 ± 0.6 kcal/mol; activation energy 86.5 ± 0.6 kcal/mol
3. CCCC(C=O)SNC; ΔE = 5.8 ± 0.6 kcal/mol; activation energy 87.5 ± 0.6 kcal/mol

---

Start: N#C[C@H]1O[C@H]1Br.N=N[C@@H]1C[C@@H]1Cl
1. N=C(N/N=C1/C[C@@H]1Cl)[C@H]1O[C@H]1Br; ΔE = -12.1 ± 0.8 kcal/mol; activation energy 35.0 ± 0.8 kcal/mol  (addition)

---

Start: CCC=C=CCO
1. C#CCCC.C=O; ΔE = 20.3 ± 0.3 kcal/mol; activation energy 45.3 ± 0.3 kcal/mol  (loss of formaldehyde)
2. C#CCCO.C=C; ΔE = 27.0 ± 0.3 kcal/mol; activation energy 59.3 ± 0.3 kcal/mol  (loss of ethylene)
3. C=C/C(O)=C/CC; ΔE = -19.4 ± 0.3 kcal/mol; activation energy 66.4 ± 0.3 kcal/mol  ([1,3] shift of a group)
4. CC/C=C/C1CO1; ΔE = -1.1 ± 0.3 kcal/mol; activation energy 72.7 ± 0.3 kcal/mol
5. C=C=CCC.C=O; ΔE = 19.8 ± 0.3 kcal/mol; activation energy 73.9 ± 0.3 kcal/mol  (loss of formaldehyde)
6. C=C=C=CCC.O; ΔE = 18.4 ± 0.3 kcal/mol; activation energy 74.3 ± 0.3 kcal/mol  (loss of water)
7. CCC(O)C1=CC1; ΔE = 18.2 ± 0.3 kcal/mol; activation energy 83.4 ± 2.0 kcal/mol
8. CC/C=C1\CC1O; ΔE = 6.9 ± 0.3 kcal/mol; activation energy 83.7 ± 2.0 kcal/mol

---

Start: CS/C(C)=N/[C@H]1C[C@H]1N
1. CSC(C)/N=C/CC=N; ΔE = -4.0 ± 0.7 kcal/mol; activation energy 48.1 ± 0.7 kcal/mol
2. C=C(/N=C/C(C)N)SC; ΔE = -3.7 ± 0.6 kcal/mol; activation energy 55.9 ± 0.6 kcal/mol
3. C=C(/N=C/CCN)SC; ΔE = -1.2 ± 0.6 kcal/mol; activation energy 56.6 ± 0.7 kcal/mol
4. CS/C(C)=[NH+]/[CH-]CC=N; ΔE = 20.3 ± 0.6 kcal/mol; activation energy 57.6 ± 0.7 kcal/mol
5. CS/C(C)=N/C(C)C=N; ΔE = -13.2 ± 0.6 kcal/mol; activation energy 60.1 ± 0.6 kcal/mol